Partners for OCc1ccc(F)cc1: lowest computed barriers found (gas phase, electronic energies; relative to separate molecules; from a machine-learned potential, ±4 kJ/mol)

| partner | products | barrier (kJ/mol) | reaction energy (kJ/mol) |
|---|---|---|---|
| 1-methoxybutadiene | CO[C@@H]1C=CC[C@H]2C(F)=CC=C(CO)[C@@H]12 | 179 | -42 |
| 1,3-butadiene | OCC1=CC=C(F)[C@@H]2CC=CC[C@H]12 | 151 | -43 |
| nitrone | CN1C[C@@]2(F)C=CC(CO)=C[C@H]2O1 | 118 | -2 |
| ozone | OC[C@@]12C=CC(F)=C[C@@H]1OOO2 | 47 | -109 |
| phosphaethene | OC[C@]12C=C[C@](F)(C=C1)CP2 | 69 | -40 |
| N,N-dimethylvinylamine | CN(C)[C@@H]1C[C@@H]2C=C(F)[C@H]1C=C2CO | 146 | 27 |